Computed reactions and their energies (gas phase, no zero-point energy; reactants and products apart; ±0.6 kcal/mol)

Reactant: CCCC(O)(S)OCC
Product: CCCC(=O)OCC.S
Reaction energy: -7.5 kcal/mol

Reactant: CCCC(O)(S)OCC
Product: CCCC(O)=S.CCO
Reaction energy: 5.5 kcal/mol

Reactant: CCCC(O)(S)OCC
Product: CCCC(=S)OCC.O
Reaction energy: 1.0 kcal/mol

Reactant: CCCC(O)(S)OCC
Product: CCCC(=O)S.CCO
Reaction energy: 3.1 kcal/mol

Reactant: CCCC(O)(S)OCC
Product: C=C.CCCC(O)(O)S
Reaction energy: 17.6 kcal/mol

Reactant: CC(=O)NC(F)(F)F.CC(=O)O
Product: CC(=O)OC(C)(O)NC(F)(F)F
Reaction energy: -0.3 kcal/mol

Reactant: CC(=O)NC(F)(F)F.CC(=O)O
Product: C=C(O)OC(C)(O)NC(F)(F)F
Reaction energy: 30.4 kcal/mol

Reactant: CC(=O)NC(F)(F)F.CC(=O)O
Product: CC(O)(O)CC(=O)NC(F)(F)F
Reaction energy: -1.2 kcal/mol

Reactant: CC(=O)NC(F)(F)F.CC(=O)O
Product: CC(C)=O.O=C(O)NC(F)(F)F
Reaction energy: 4.7 kcal/mol